Isomers by computed energy, eV (gas phase, no zero-point energy; best shapes found; ±0.03 eV)

CCCC1=C(O)NC(=O)C1=S  0.00
CCCC1=C(S)C(=O)N=C1O  0.00
CCCC1=C(O)N=C(O)C1=S  0.49
CCCC1=C([S-])C(O)=[NH+]C1=O  0.62
CCCC1=C([S-])C(=O)[NH2+]C1=O  0.71
CCCC1=C([S-])C(=O)N=C1[OH2+]  2.99

C[C@H]1C(=O)[C@]2(C=O)PSC[C@H]12  0.00
C[C@H]1C(=O)C(=C=O)[C@@H]1CSP  0.93
C/C=C1\OC(=O)\C1=C/CSP  1.01

O=C=C1CCCC1Br  0.00
CCCC(=O)C#CBr  1.50
CC/C=C(/O)C#CBr  1.85

O=CCC(=O)CC(=O)B(O)O  0.00
O=C(CC(=O)C1CO1)B(O)O  0.93
O=C(C[C@]1(O)OB1O)[C@@H]1CO1  2.61

CC1(C)C(=N)C(=O)CC1=O  0.00
CC(C)C(=O)CC(=O)C#N  0.39
CC(C)C(=O)/C=C(/O)C#N  0.56
CC(C)=C(O)CC(=O)C#N  0.76

CC1(C)CC/C1=N\[SiH3]  0.00
C=C(C)CC/C=N/[SiH3]  0.09
CC1(C)CC/C1=[NH+]\[SiH2-]  1.31